Lowest calculated barriers found (gas phase, electronic energies; reactants and products apart; closed-shell steps only)

CCCC(C)/C(O)=N\C

| product | barrier (kcal/mol) | reaction energy (kcal/mol) |
|---|---|---|
| CCCC(C)C(=O)NC | 34.6 ± 0.6 | -14.2 ± 0.6 |

* * *

CC(O)OP.S=c1[nH][nH]scno1

| product | barrier (kcal/mol) | reaction energy (kcal/mol) |
|---|---|---|
| C[C@@H](O)OPS[C@H]1NNSC=NO1 | 34.8 ± 0.9 | -26.6 ± 0.9 |

* * *

FC1=COC1(Cl)Cl

| product | barrier (kcal/mol) | reaction energy (kcal/mol) |
|---|---|---|
| O=CC(F)=C(Cl)Cl | 27.6 ± 0.5 | -27.9 ± 0.5 |
| FC1=C(Cl)OC1Cl | 61.1 ± 0.5 | -2.8 ± 0.5 |
| C#CF.O=C(Cl)Cl | 71.5 ± 0.5 | 11.6 ± 0.5 |
| F/C=C1/OC1(Cl)Cl | 96.8 ± 0.5 | 6.2 ± 0.5 |

* * *

CC(CO)C(=S)N(C)O

| product | barrier (kcal/mol) | reaction energy (kcal/mol) |
|---|---|---|
| C[C@@H](CO)[C@]1(O)SN1C | 63.0 ± 2.1 | -6.0 ± 0.6 |
| C=C(C)C(=S)N(C)O.O | 63.8 ± 0.6 | 11.9 ± 0.6 |
| C=NC(=S)C(C)CO.O | 67.9 ± 0.8 | -8.8 ± 0.6 |
| C=O.CCC(=S)N(C)O | 95.3 ± 0.6 | 21.4 ± 0.6 |

* * *

CCC(O)O/N=C/S

| product | barrier (kcal/mol) | reaction energy (kcal/mol) |
|---|---|---|
| CCC(O)ONC=S | 34.8 ± 0.6 | 0.7 ± 0.6 |
| CCC=O.O/N=C/S | 49.9 ± 0.6 | 14.9 ± 0.6 |
| CCC=O.O=NCS | 56.9 ± 0.6 | 31.0 ± 0.6 |
| CCC(O)O.N#CS | 59.9 ± 0.6 | -23.4 ± 0.6 |

* * *

C#CNC(CN)OC

| product | barrier (kcal/mol) | reaction energy (kcal/mol) |
|---|---|---|
| CO[C@@H]1N[C]C[C@@H]1N | 53.0 ± 0.6 | -4.2 ± 0.6 |
| COC1CNC[C]N1 | 60.9 ± 0.6 | 3.8 ± 0.6 |
| C#CN/C=C\N.CO | 68.6 ± 0.6 | 17.0 ± 0.6 |
| C#CNC.NCC=O | 71.5 ± 0.6 | 10.2 ± 0.6 |
| C=C=NC(CN)OC | 75.8 ± 0.6 | -14.6 ± 0.6 |
| C=C1NCC(OC)N1 | 83.1 ± 2.1 | -35.4 ± 0.6 |
| CC=C=N.NCC=O | 84.6 ± 0.6 | -10.9 ± 0.6 |